Calculated reactions (gas phase, electronic energies; from a machine-learned potential)

Reactions of C=C(C)C(CC)(CC)CN

| product | barrier (kcal/mol) |
|---|---|
| C=N.CCC(CC)=C(C)C | 52 ± 1 |
| C=C(C)C(CC)CC.C=N | 102 ± 1 |
| CCC1(CC)CNCC1C | 106 ± 1 |


Reactions of CNP1[C@H]2C(F)[C@@H]21

| product | barrier (kcal/mol) |
|---|---|
| CN/P=C/C=C/F | 37 ± 1 |
| CN/P=C\C=C\F | 48 ± 1 |
| CNP1C=CC1F | 52 ± 1 |


Reactions of FC1=CC(F)CO1

| product | barrier (kcal/mol) |
|---|---|
| F.Fc1ccco1 | 47 ± 1 |
| FC1(F)C=CCO1 | 50 ± 1 |
| O=C(F)[C@H]1C[C@H]1F | 51 ± 1 |
| F[C@H]1[C@H]2O[C@@H](F)[C@@H]12 | 109 ± 2 |


Reactions of CP1OCO[C@](O)(CO)[C@H]1Cl

| product | barrier (kcal/mol) |
|---|---|
| C[C@@H]1P(Cl)OCO[C@]1(O)CO | 49 ± 1 |
| CP(OCO)C(Cl)C(=O)CO | 52 ± 1 |
| CP(OCO)C(Cl)/C(O)=C\O | 70 ± 1 |
| C.O[C@]12COP(OCO1)[C@@H]2Cl | 72 ± 1 |
| CP[C@H](Cl)[C@@](O)(CO)OC=O | 79 ± 1 |
| CP1OCO/C(=C/O)C1Cl.O | 84 ± 1 |